Calculated reactions, lowest barriers found (gas phase, no zero-point energy; reactants and products apart; closed-shell steps only; machine-learned potential)

NC1=C(F)CC1=S

| product | reaction energy (eV) | barrier (eV) | kind |
|---|---|---|---|
| C=C(F)C(N)=C=S | 0.35 ± 0.02 | 1.38 ± 0.02 | ring opening |
| N=C1[C@]2(F)C[C@]12S | 1.58 ± 0.02 | 1.90 ± 0.02 |  |
| [NH2+]=C1C(F)=CC1[S-] | 1.41 ± 0.02 | 3.12 ± 0.02 | [1,2] hydrogen shift |
| NC1=C(F)C=C1S | 1.89 ± 0.02 | 3.47 ± 0.02 | [1,3] hydrogen shift |
| NC12[C-]3CC1(F)[S+]32 | 2.72 ± 0.02 | 3.55 ± 0.02 |  |
| N=C=C(F)C[C]S | 2.86 ± 0.02 | 3.89 ± 0.02 |  |
| [NH2+]=C1C([S-])=CC1F | 0.54 ± 0.02 | 4.01 ± 0.09 | [1,2] hydrogen shift |

C=C(CC#CS)N(S)NC

| product | reaction energy (eV) | barrier (eV) | kind |
|---|---|---|---|
| CNN(S)C1(C)CC1=C=S | 0.00 ± 0.03 | 1.18 ± 0.03 |  |
| C=C(CC#CS)N([S-])[NH2+]C | 0.90 ± 0.03 | 1.25 ± 0.03 | [1,3] hydrogen shift |
| C/C(CC#CS)=N/S.C=N | -0.46 ± 0.03 | 1.70 ± 0.03 |  |
| C/C(CC#CS)=N\S.C=N | -0.52 ± 0.03 | 1.87 ± 0.03 |  |
| C=C(CC#CS)/N=N\C.S | 0.45 ± 0.03 | 1.96 ± 0.09 | loss of hydrogen sulfide |
| C=C(CC=C=S)N(S)NC | -0.56 ± 0.03 | 2.28 ± 0.03 |  |

CN1CC(Cl)=N1.CPNC#CN

| product | reaction energy (eV) | barrier (eV) | kind |
|---|---|---|---|
| CPN=C=C(N)C1(Cl)CN(C)N1 | -1.28 ± 0.04 | 0.83 ± 0.04 | addition |

CC[C@@H](S)O[C@H](C)CF

| product | reaction energy (eV) | barrier (eV) | kind |
|---|---|---|---|
| CC(O)CF.CCC=S | 0.62 ± 0.03 | 1.71 ± 0.03 |  |
| C=C(C)OC(S)CC.F | 0.31 ± 0.03 | 2.97 ± 0.03 | loss of hydrogen fluoride |
| C/C=C/S.CC(O)CF | 0.67 ± 0.03 | 2.98 ± 0.03 |  |
| C=CCF.CCC(O)S | 0.81 ± 0.03 | 3.08 ± 0.03 |  |
| CC.CC(CF)OC=S | 0.46 ± 0.03 | 3.30 ± 0.03 | loss of ethane |

C[C@@]1(N=N)[C@]2(C)N[C@]12Cl

| product | reaction energy (eV) | barrier (eV) | kind |
|---|---|---|---|
| CC1=NC1(Cl)/C(C)=N\N | -1.35 ± 0.03 | 0.68 ± 0.03 |  |

CCC(CC)COCN

| product | reaction energy (eV) | barrier (eV) | kind |
|---|---|---|---|
| CCC(C)(CC)OCN | -0.16 ± 0.03 | 4.07 ± 0.03 |  |

C[C@@]1(C(=O)[SiH3])C=C[C@@H]1N

| product | reaction energy (eV) | barrier (eV) | kind |
|---|---|---|---|
| C/C(=C\C=C/N)C(=O)[SiH3] | -0.75 ± 0.03 | 1.52 ± 0.03 | ring opening |

C[C@@H]1CN[C@H](C)[C@H](C)O1

| product | reaction energy (eV) | barrier (eV) | kind |
|---|---|---|---|
| C=C[C@H](C)O[C@H](C)CN | 0.76 ± 0.03 | 3.55 ± 0.03 |  |
| C/C=C/N[C@H](C)[C@H](C)O | 0.40 ± 0.03 | 3.68 ± 0.03 |  |
| CCC(C)NCC(C)=O | 0.02 ± 0.03 | 3.82 ± 0.09 |  |
| C/C=C(/C)NCC(C)O | 0.39 ± 0.03 | 3.96 ± 0.03 |  |
| C=N[C@H](C)[C@H](C)[OH+][CH-]C | 4.35 ± 0.03 | 4.45 ± 0.03 |  |
| C.C[C@@H]1CN=C[C@H](C)O1 | 0.65 ± 0.03 | 4.46 ± 0.03 | loss of methane |